Isomers by computed energy, kJ/mol (electronic energies, gas phase; best shapes found; from a machine-learned potential, ±2 kJ/mol)

isomer,energy
CC1=C(CF)C(=S)C1,0
C=C(C)C(=C=S)CF,6
C[C@@]12C[C@]1(CF)C2=S,85

---

isomer,energy
C[C@]1(F)C(N)=NC=C[C@H]1Cl,0
C[C@@]1(F)C(Cl)=CC=N[C@@H]1N,53
C[C@]1(F)C=NC=C[C@]1(N)Cl,59
C[C@]1(F)C(N)=N[C@@H]2C[C@@]21Cl,63
C\C(F)=C(Cl)/C=C\N=C\N,96

---

isomer,energy
C#CCC(F)(F)F,0
FC1C=CC1(F)F,28
FC(F)(F)C1C=C1,74

---

isomer,energy
CCCCC1N=C1C,0
C#CC(N)CCCC,10
C=C1NC1CCCC,30
C=[C-]/[NH+]=C\CCCC,147